Lowest calculated barriers found (gas phase, no zero-point energy; reactants and products apart; closed-shell steps only; from a machine-learned potential)

{"reactant": "C[SiH2]CC(N)O", "reactions_kj_mol": [{"product": "C=CN.C[SiH2]O", "barrier": 143, "reaction_energy": -30, "error": 2}, {"product": "C[SiH2]CC=O.N", "barrier": 172, "reaction_energy": 35, "error": 2, "type": "loss of ammonia"}, {"product": "C[SiH2]CC=N.O", "barrier": 208, "reaction_energy": 49, "error": 2, "type": "loss of water"}, {"product": "C[SiH2]/C=C/N.O", "barrier": 232, "reaction_energy": 49, "error": 2, "type": "loss of water"}, {"product": "C[SiH2]/C=C/O.N", "barrier": 270, "reaction_energy": 65, "error": 2, "type": "loss of ammonia"}, {"product": "C[Si@@H]1C[C@H](O)N1.[H][H]", "barrier": 280, "reaction_energy": 64, "error": 2, "type": "loss of hydrogen"}, {"product": "C[SiH2]C.NC=O", "barrier": 291, "reaction_energy": -7, "error": 2}]}

{"reactant": "NC1(C[SiH3])C[SiH2]C1=S", "reactions_kj_mol": [{"product": "N[C@@]12C[SiH2]S[C@H]1[SiH2]C2", "barrier": 161, "reaction_energy": -141, "error": 2}, {"product": "C[SiH3].N=C1C[SiH2]C1=S", "barrier": 413, "reaction_energy": 74, "error": 2}]}

{"reactant": "CC[C@@]12CS[C@@H]1[C@H]2C", "reactions_kj_mol": [{"product": "CCC1(CS)C=C1C", "barrier": 254, "reaction_energy": 91, "error": 9}]}

{"reactant": "C=C(S)COC(=N)O", "reactions_kj_mol": [{"product": "C=C1COC(N)(O)S1", "barrier": 107, "reaction_energy": -26, "error": 2}, {"product": "NC1(O)CC(=S)CO1", "barrier": 133, "reaction_energy": -42, "error": 2}, {"product": "C=C(S)COC(N)=O", "barrier": 154, "reaction_energy": -83, "error": 2, "type": "[1,3] hydrogen shift"}, {"product": "C=C(S)CO.N=C=O", "barrier": 190, "reaction_energy": 12, "error": 2, "type": "loss of isocyanic acid"}, {"product": "C=C1COC(=N)S1.O", "barrier": 242, "reaction_energy": 20, "error": 2, "type": "loss of water"}, {"product": "C=C(S)CNC(=O)O", "barrier": 289, "reaction_energy": -105, "error": 3, "type": "[3,3] sigmatropic shift"}, {"product": "C=C(S)COC#N.O", "barrier": 306, "reaction_energy": 106, "error": 2, "type": "loss of water"}]}

{"reactant": "C=C1PC1=N.F/N=C1/CC1=S", "reactions_kj_mol": [{"product": "F/N=C1/CC12CC1=[PH]=C1NS2", "barrier": 63, "reaction_energy": -161, "error": 3, "type": "[5+2] cycloaddition"}, {"product": "C=C(C#N)PN(F)C1=C(S)C1", "barrier": 73, "reaction_energy": -204, "error": 3}, {"product": "N=C1P=C1CN(F)C1CC1=S", "barrier": 74, "reaction_energy": -137, "error": 4, "type": "addition"}, {"product": "FN1CC2=[PH]=C2NC12CC2=S", "barrier": 86, "reaction_energy": -140, "error": 3, "type": "[5+2] cycloaddition"}, {"product": "N=C1PC12CN(F)C1=C(C1)S2", "barrier": 101, "reaction_energy": -101, "error": 4, "type": "[4+2] cycloaddition"}]}

{"reactant": "COC(=O)S.NCSC1CN1", "reactions_kj_mol": [{"product": "COC(=O)N1CC1SCN.S", "barrier": 104, "reaction_energy": -9, "error": 3}, {"product": "CO.NCSC1CN1C(=O)S", "barrier": 199, "reaction_energy": 21, "error": 3}]}